Calculated reactions, lowest barriers found (electronic energies, gas phase; reactants and products apart; closed-shell steps only; machine-learned potential)

# C=COC[C@](F)(N=C)[C@@H](C)F
1. C=CF.C=COC/C(F)=N/C; barrier 267 ± 3 kJ/mol; reaction energy 106 ± 3 kJ/mol
2. C=CF.C=COC/C(F)=N\C; barrier 280 ± 3 kJ/mol; reaction energy 119 ± 3 kJ/mol
3. C=COCC(F)(C=C)N=C.F; barrier 283 ± 3 kJ/mol; reaction energy 81 ± 3 kJ/mol
4. C#C.C=N[C@@](F)(CO)[C@@H](C)F; barrier 362 ± 3 kJ/mol; reaction energy 137 ± 3 kJ/mol
5. C=N[C@@]1(F)CO[C@@H](C)[C@]1(C)F; barrier 389 ± 4 kJ/mol; reaction energy -73 ± 3 kJ/mol
6. C[C@@H](F)[C@]1(F)COC=CCN1; barrier 398 ± 3 kJ/mol; reaction energy -64 ± 3 kJ/mol
# CBC.O=CCN=C=S
1. CB(C)OCCN=C=S; barrier 17 ± 3 kJ/mol; reaction energy -243 ± 3 kJ/mol
2. C[BH-](C)/[S+]=C1/N=CCO1; barrier 173 ± 3 kJ/mol; reaction energy -21 ± 3 kJ/mol
3. C[BH-](C)Sc1[nH+]cco1; barrier 230 ± 3 kJ/mol; reaction energy -63 ± 3 kJ/mol
# CC1NC(=O)O1.OSC1=CC1
1. C[C@H]1N[C@@H](OC2(SO)C=C2)O1; barrier 240 ± 3 kJ/mol; reaction energy 60 ± 3 kJ/mol
# C=C1B2NC2SN1C
1. C=C1N(C)[B-]12[NH+]=CS2; barrier 83 ± 2 kJ/mol; reaction energy -151 ± 2 kJ/mol
2. C=C([N-]C)B1[NH+]=CS1; barrier 112 ± 9 kJ/mol; reaction energy -16 ± 9 kJ/mol
3. C=C1BN[C]SN1C; barrier 201 ± 3 kJ/mol; reaction energy -89 ± 3 kJ/mol